Computed reactions and their energies (electronic energies, gas phase; relative to separate molecules; ±0.8 kcal/mol)

NO.O=CCc1ccccc1

| product | reaction energy (kcal/mol) |
|---|---|
| ONC(O)Cc1ccccc1 | -16.3 |
| NOC1(CC=O)C=CC=CC1 | 16.2 |
| O=CCC1=CC(NO)CC=C1 | 13.7 |